Computed reactions, easiest found (electronic energies, gas phase; relative to separate molecules; products apart, ions in contact; closed-shell steps only)

{
 "reactant": "CC1(SP)C=CSC1",
 "reactions_kcal_mol": [
  {
   "product": "CC1=CC(SP)SC1",
   "barrier": 39.5,
   "reaction_energy": -1.9,
   "error": 2.1,
   "type": "[1,3] shift of a group"
  },
  {
   "product": "C=C1C=CSC1.PS",
   "barrier": 49.9,
   "reaction_energy": 20.8,
   "error": 2.1
  },
  {
   "product": "Cc1ccsc1.PS",
   "barrier": 56.6,
   "reaction_energy": 2.5,
   "error": 0.6
  },
  {
   "product": "C/C(=C/C=S)CSP",
   "barrier": 61.4,
   "reaction_energy": 13.7,
   "error": 0.6
  },
  {
   "product": "C=C(C)C(C=S)SP",
   "barrier": 67.8,
   "reaction_energy": 20.2,
   "error": 2.1
  }
 ]
}


{
 "reactant": "C/C=C(\\C)C(C)O",
 "reactions_kcal_mol": [
  {
   "product": "C=C/C(C)=C/C.O",
   "barrier": 67.9,
   "reaction_energy": 11.2,
   "error": 0.3,
   "type": "loss of water"
  },
  {
   "product": "CC[C@]1(C)O[C@H]1C",
   "barrier": 68.5,
   "reaction_energy": 8.4,
   "error": 0.3
  },
  {
   "product": "C=C/C(C)=C\\C.O",
   "barrier": 85.4,
   "reaction_energy": 11.6,
   "error": 0.3,
   "type": "loss of water"
  },
  {
   "product": "C/C=C\\C.CC=O",
   "barrier": 86.2,
   "reaction_energy": 16.0,
   "error": 0.3,
   "type": "loss of acetaldehyde"
  },
  {
   "product": "C.C/C=C(\\C)C=O",
   "barrier": 88.9,
   "reaction_energy": 6.5,
   "error": 0.3,
   "type": "loss of methane"
  }
 ]
}


{
 "reactant": "CC(C)(C)[N+]#CC[N+](=O)[O-]",
 "reactions_kcal_mol": [
  {
   "product": "CC(C)(C)[N+]#CCON=O",
   "barrier": 41.9,
   "reaction_energy": -5.5,
   "error": 2.2,
   "type": "[1,2] shift of a group"
  },
  {
   "product": "CC(C)(C)N=C=C[N+](=O)O",
   "barrier": 49.4,
   "reaction_energy": -0.6,
   "error": 0.7,
   "type": "[1,3] hydrogen shift"
  },
  {
   "product": "O=[N+]1CO1.[C-]#[N+]C(C)(C)C",
   "barrier": 80.7,
   "reaction_energy": 72.6,
   "error": 0.7
  }
 ]
}


{
 "reactant": "C[C@H]1[C@@H](Br)CCCN1N",
 "reactions_kcal_mol": [
  {
   "product": "Br.CC1C=CCCN1N",
   "barrier": 54.5,
   "reaction_energy": 20.7,
   "error": 0.6,
   "type": "loss of hydrogen bromide"
  },
  {
   "product": "CC1=NCCCC1Br.N",
   "barrier": 81.0,
   "reaction_energy": -13.2,
   "error": 0.6,
   "type": "loss of ammonia"
  }
 ]
}


{
 "reactant": "C/N=C(\\C)NOS(C)=O",
 "reactions_kcal_mol": [
  {
   "product": "CN/C(C)=N/OS(C)=O",
   "barrier": 37.6,
   "reaction_energy": -10.0,
   "error": 0.6,
   "type": "[1,3] hydrogen shift"
  },
  {
   "product": "[CH2-][S+](O)ON/C(C)=N/C",
   "barrier": 59.5,
   "reaction_energy": 27.9,
   "error": 0.7,
   "type": "[1,3] hydrogen shift"
  },
  {
   "product": "C/N=C(\\C)OSC.N=O",
   "barrier": 66.4,
   "reaction_energy": 32.7,
   "error": 0.6
  },
  {
   "product": "CN=C=NC.CS(=O)O",
   "barrier": 67.0,
   "reaction_energy": -13.0,
   "error": 0.6
  },
  {
   "product": "C.CN=C=NOS(C)=O",
   "barrier": 92.3,
   "reaction_energy": 26.4,
   "error": 0.6,
   "type": "loss of methane"
  }
 ]
}


{
 "reactant": "C=C(NO)C1CP(F)O1",
 "reactions_kcal_mol": [
  {
   "product": "C=CC(=C)NO.O=PF",
   "barrier": 28.4,
   "reaction_energy": 1.1,
   "error": 0.7,
   "type": "retro-[2+2] cycloaddition"
  },
  {
   "product": "C/C(=N/O)C1CP(F)O1",
   "barrier": 55.7,
   "reaction_energy": -14.9,
   "error": 0.6,
   "type": "[1,3] hydrogen shift"
  },
  {
   "product": "C=C1NOP(F)OC1C",
   "barrier": 65.6,
   "reaction_energy": -32.2,
   "error": 0.7
  },
  {
   "product": "ONC1=COP(F)CC1",
   "barrier": 71.2,
   "reaction_energy": -15.4,
   "error": 2.1,
   "type": "[1,3] shift of a group"
  }
 ]
}


{
 "reactant": "C[C@H]1C[C@H](S)O1.OCC(Cl)=C=S",
 "reactions_kcal_mol": [
  {
   "product": "C[C@H]1C[C@H](SC(=S)[C@H](Cl)CO)O1",
   "barrier": 45.8,
   "reaction_energy": -37.9,
   "error": 2.2,
   "type": "addition"
  }
 ]
}


{
 "reactant": "C=C=NC(=C(C)C)C(O)OC",
 "reactions_kcal_mol": [
  {
   "product": "COC1OC(C)=NC1=C(C)C",
   "barrier": 40.6,
   "reaction_energy": -37.0,
   "error": 0.8
  }
 ]
}